Lowest calculated barriers found (gas phase, electronic energies; reactants and products apart; machine-learned potential, ±0.03 eV)

reactant: C1=CCC=C1.C=CCOP(=O)(OC)OC
product: COP(=O)(OC)OCCCC1C=CC=C1
barrier: 1.38 eV
reaction energy: -1.07 eV

* * *

reactant: CO.COP(=O)(OC)OC
product: COP(O)(OC)(OC)OC
barrier: 1.31 eV
reaction energy: +0.40 eV

reactant: CO.COP(=O)(OC)OC
product: COC.COP(=O)(O)OC
barrier: 2.57 eV
reaction energy: -0.10 eV

reactant: CO.COP(=O)(OC)OC
product: COP(O)(CO)(OC)OC
barrier: 3.25 eV
reaction energy: +1.42 eV

* * *

reactant: NC(S)CCO.NC=C=CCO
product: N/C=C(\CCO)OCCC(N)S
barrier: 2.28 eV
reaction energy: -1.25 eV

reactant: NC(S)CCO.NC=C=CCO
product: N/C=C\[C@H](CO)[C@H](CO)[C@H](N)S
barrier: 3.98 eV
reaction energy: -1.52 eV